Calculated reactions, lowest barriers found (electronic energies, gas phase; relative to separate molecules; machine-learned potential, ±0.8 kcal/mol)

reactant: C/C=N\OCN.F/N=C1\COO1
product: C/C=N\OCN/C(COO)=N/F
barrier: 24.6 kcal/mol
reaction energy: -31.5 kcal/mol